[R]C(=O)CC(=O)O ([1,3] hydrogen shift): computed barriers for 20 substituents R (gas phase, no zero-point energy; closed-shell steps only; lowest routes found; machine-learned potential, ±2 kJ/mol)

R = fluoro: O=C(O)CC(=O)F → O=C(F)C=C(O)O

R,barrier relative to R = H / kJ/mol,reaction energy / kJ/mol
dihydroxyboryl,11,76
tert-butyl,8,23
propynyl,5,20
bromo,-5,26
allyl,14,24
fluoro,-1,25
trifluoromethyl,-11,11
difluoromethyl,-5,16
H,0,17
cyanomethyl,-1,19
ethyl,9,23
methoxy,15,33
methoxycarbonyl,7,19
carbamoyl,-106,17
isopropyl,11,25
chloro,-2,49
amino,26,36
methylthio,-17,29
2-oxopropyl,12,50
carboxymethyl,-87,36
(R = H: 269 kJ/mol)